Calculated relative energies of isomers, kcal/mol (gas phase, no zero-point energy; best shapes found; ±0.8 kcal/mol)

| isomer | energy |
|---|---|
| C[C@@]1([C@@H](Cl)C=C=O)CCNC1 | 0.0 |
| C[C@]1(C=C=CO)CN[C@@H](Cl)C1 | 14.7 |
| C[C@@]1([C@@H](Cl)C#CO)CCNC1 | 31.6 |
| C[C@@]1([C@@H](Cl)C#CO)[CH-]C[NH2+]C1 | 98.9 |